Loss of ammonia, calculated barrier and reaction energy (electronic energies, gas phase; products apart; closed-shell steps only; from a machine-learned potential, ±0.6 kcal/mol)

barrier, reaction energy in kcal/mol
- NCC(O)C(=O)CO → C=C(O)C(=O)CO.N: 58.1, 8.9
- NC(O)C(=O)CO → N.O=CC(=O)CO: 40.4, 16.9
- C[C@H](N)[C@](C)(Br)[C@H](F)N=O → C=C[C@](C)(Br)[C@H](F)N=O.N: 76.0, 17.9
- C[C@H](N)[C@@H](Br)CCO → C=CC(Br)CCO.N: 72.5, 18.1
- C/C=C1\CC=NC1(N)F → C/C=C1\C=CN=C1F.N: 51.2, 15.8
- CCC/C=C/NCN → C=N/C=C/CCC.N: 54.6, 12.6